Computed barriers and reaction energies (gas phase, electronic energies)

reactant: C[SiH2]C(C(O)=[CH2:1])=[S:2]
product: C[SiH2]C1=C(O)[CH2:1][S:2]1
bonds: formed C1-S2
barrier: 36.6 ± 2.1 kcal/mol
reaction energy: 5.4 ± 0.5 kcal/mol

reactant: C=C(O)C(=[S:1])[SiH2:2]C
product: C=C(O)/C([SH:1])=[SiH:2]/C
bonds: broken Si2-H3; formed S1-H3
barrier: 61.3 ± 2.1 kcal/mol
reaction energy: 21.6 ± 0.5 kcal/mol

reactant: C[SiH2]C(=S)C(=[CH2:1])[OH:2]
product: C[SiH2]C(=S)C([CH3:1])=[O:2]
bonds: broken O2-H3; formed C1-H3
barrier: 64.9 ± 0.5 kcal/mol
reaction energy: -3.5 ± 0.5 kcal/mol